Computed reactions, easiest found (electronic energies, gas phase; products apart; ±0.8 kcal/mol)

Start: C=C1CC[C@](N)(CC)[C@]1(C)O
- CCC(=N)CC/C(C)=C(/C)O: Ea = 53.4 kcal/mol, ΔE +7.8 kcal/mol
- C=C1CC/C(=C\C)C1(C)O.N: Ea = 78.7 kcal/mol, ΔE +14.8 kcal/mol  (loss of ammonia)
- C=CCCC(N)(CC)C(C)=O: Ea = 83.0 kcal/mol, ΔE +6.4 kcal/mol
- C=C(CCC(N)CC)C(C)=O: Ea = 84.9 kcal/mol, ΔE +4.3 kcal/mol
- C=C(CC)C(C)(O)C(=N)CC: Ea = 96.6 kcal/mol, ΔE +8.1 kcal/mol
- C=C(CCC(=N)CC)C(C)O: Ea = 98.5 kcal/mol, ΔE +12.4 kcal/mol
- C=CCCC(N)(CC)C(=C)O: Ea = 108.0 kcal/mol, ΔE +15.7 kcal/mol

Start: N#CN1[C@H]2S[C@]21O
- N#C/N=C\C(O)=S: Ea = 2.8 kcal/mol, ΔE -59.3 kcal/mol
- N#C/N=C(\O)C=S: Ea = 3.1 kcal/mol, ΔE -61.6 kcal/mol
- N#C/N=C/C(O)=S: Ea = 3.8 kcal/mol, ΔE -62.0 kcal/mol